Calculated reactions, lowest barriers found (gas phase, no zero-point energy; from a machine-learned potential, ±3 kJ/mol)

product, reaction energy, barrier (kJ/mol)

C[C@H]1ONC2=C1[C@H]2O
CC1ON[C]/C1=C\O	-161	29  (ring opening)
CC1ON=C/C1=C\O	-282	229